Loss of ammonia, calculated reaction energy and barrier (gas phase, no zero-point energy; products apart; closed-shell steps only)

(reaction energy, barrier; kcal/mol)
CS[C@H](C)[C@@H](N)CF>>CS/C(C)=C\CF.N  13.3 ± 0.6  70.5 ± 0.6
C[C@H](N)[C@H](O)CBr>>C/C=C(\O)CBr.N  13.0 ± 0.5  74.1 ± 0.5
NC(O)C(=O)CS>>N.O=CC(=O)CS  15.8 ± 0.5  40.1 ± 0.5
COC1=C(O)C(N)OC1>>COc1cocc1O.N  8.9 ± 0.6  67.2 ± 0.7
NC[C@H]1CN[C@@H](PO)[C@@H]1Cl>>C=C1CN[C@@H](PO)[C@@H]1Cl.N  17.1 ± 0.7  70.7 ± 0.7
NC(O)C1(Br)OCCO1>>N.O=CC1(Br)OCCO1  16.9 ± 0.6  43.7 ± 0.6
CC#CC(C)(N)NPC>>CC#C/C(C)=N/PC.N  9.6 ± 0.6  54.4 ± 0.6
CCSN(C)SCSN>>CCSN(C)SC=S.N  4.2 ± 0.6  57.0 ± 0.6
CC#CC(C)(N)NPC>>CC#C/C(C)=N\PC.N  7.1 ± 0.6  48.9 ± 0.6
CCCC(C)(O)N(C)N>>C=NC(C)(O)CCC.N  -9.2 ± 0.6  71.2 ± 2.1